Lowest calculated barriers found (gas phase, no zero-point energy; reactants and products apart; from a machine-learned potential, ±0.7 kcal/mol)

C=NPCC.NC1=CCC1F
- CCPNC[C@H]1C[C@@H](F)C1=N: Ea = 25.0 kcal/mol, reaction energy -28.3 kcal/mol

---

CCN=C=NC(C)=S
- C/C(S)=N/C1=NC1C: Ea = 46.5 kcal/mol, reaction energy 23.3 kcal/mol
- CCS/C(C)=N\C#N: Ea = 57.2 kcal/mol, reaction energy -8.0 kcal/mol
- C=C(S)N=C=NCC: Ea = 60.6 kcal/mol, reaction energy 10.3 kcal/mol
- C=C=S.CCNC#N: Ea = 62.1 kcal/mol, reaction energy 26.9 kcal/mol
- C/C=N/C=N/C(C)=S: Ea = 66.6 kcal/mol, reaction energy 2.3 kcal/mol

---

C=C=CP(C#CCC)CN
- C#CCC(=C=PCN)CC: Ea = 29.1 kcal/mol, reaction energy 5.7 kcal/mol
- C=C1C=P(=C=[C-]CC)C[NH2+]1: Ea = 30.1 kcal/mol, reaction energy 15.0 kcal/mol
- C=C=CP=C=CCC.C=N: Ea = 42.9 kcal/mol, reaction energy 23.1 kcal/mol
- C#CC.CCC#C/P=C/N: Ea = 43.8 kcal/mol, reaction energy 19.5 kcal/mol
- C=CC1C(=C=CC)P1CN: Ea = 48.2 kcal/mol, reaction energy -0.1 kcal/mol
- C#C/C=P/CN.C#CCC: Ea = 63.5 kcal/mol, reaction energy 34.7 kcal/mol